Computed reactions, easiest found (gas phase, no zero-point energy; products apart)

{"reactant": "C=NC(N)CCNC", "reactions_kcal_mol": [{"product": "CN1CCC(N)NC1", "barrier": 43.2, "reaction_energy": -16.1, "error": 0.6}, {"product": "C/N=C\\N.C=CNC", "barrier": 54.0, "reaction_energy": 10.6, "error": 0.6}, {"product": "C/N=C/N.C=CNC", "barrier": 55.5, "reaction_energy": 9.0, "error": 0.6}, {"product": "C=N.CNCCC=N", "barrier": 61.8, "reaction_energy": 20.0, "error": 0.6}, {"product": "[CH]NC(N)CCNC", "barrier": 83.5, "reaction_energy": 34.1, "error": 0.6, "type": "[1,2] hydrogen shift"}, {"product": "CN[C@H]1CN[C@@H](N)C1", "barrier": 92.7, "reaction_energy": -12.7, "error": 0.6}, {"product": "C=NC=N.CCNC", "barrier": 108.8, "reaction_energy": 18.1, "error": 0.6}]}
{"reactant": "O=N[C@]1(O)C[C@H]1[SiH3]", "reactions_kcal_mol": [{"product": "OC1=NOCC1[SiH3]", "barrier": 34.5, "reaction_energy": -29.1, "error": 2.1, "type": "[1,3] shift of a group"}, {"product": "O/N=C(\\O)CC=[SiH2]", "barrier": 41.4, "reaction_energy": -6.7, "error": 0.5}]}
{"reactant": "CC[C@]1([SiH3])C=CO[C@H]1NC", "reactions_kcal_mol": [{"product": "CCC([SiH3])(/C=N/C)CC=O", "barrier": 34.2, "reaction_energy": 0.3, "error": 0.7}, {"product": "CCC1=C(NC)OCC1[SiH3]", "barrier": 82.0, "reaction_energy": 0.0, "error": 0.7}, {"product": "CCC([SiH3])/C=C\\O/C=N\\C", "barrier": 97.3, "reaction_energy": 15.4, "error": 0.8}, {"product": "CCC([SiH3])/C=C\\O/C=N/C", "barrier": 101.5, "reaction_energy": 8.5, "error": 0.7}]}